Calculated relative energies of isomers, kJ/mol (gas phase, electronic energies; best shapes found; from a machine-learned potential, ±3 kJ/mol)

isomer,energy
C/C(COC=N)=N\CF,0
CC1=COCNN1CF,54
C=NN(CF)C(C)C=O,83
C=NN(CF)/C(C)=C\O,86
C=C1[CH-]OCN[NH+]1CF,381
CC1=COC[NH2+]N1[CH-]F,393